Calculated reactions (gas phase, no zero-point energy; products apart; closed-shell steps only)

CCCC(C)([C:2](C)=[CH2:1])[C:3](Cl)=[CH2:4]>>CCC[C@]1(C)[C@:2]2(C)[CH2:1][CH2:4][C@:3]12Cl
formed C1–C4, C2–C3
activation energy 2.60 ± 0.09 eV, ΔE +0.35 ± 0.03 eV

C=C(C)C(C)(CCC)[C:1](=[CH2:2])[Cl:3]>>C=C(C)C(C)(CCC)[C:1]#[CH:2].[ClH:3]
broken C1–Cl3, C2–H4; formed Cl3–H4
activation energy 2.90 ± 0.03 eV, ΔE +1.32 ± 0.03 eV

CCC[C:3](C)(C(Cl)=[CH2:4])[C:2](C)=[CH2:1]>>CCC/[C:3](C)=C(\Cl)[CH3:4].C[C:2]#[CH:1]
broken C1–H5, C2–C3; formed C4–H5
activation energy 2.95 ± 0.03 eV, ΔE +1.34 ± 0.03 eV

C=C(C)[C:1](CCC)([CH3:2])[C:3](=C)Cl>>C=C(C)[C:1](CCC)=[CH2:2].C=[CH:3]Cl
broken C1–C3, C2–H4; formed C3–H4
activation energy 4.53 ± 0.03 eV, ΔE +0.95 ± 0.03 eV